Isomers, calculated energies in kcal/mol (gas phase, no zero-point energy; best shapes found)

isomer,energy
N=C1CC(=S)/C(=C/N)N[SiH]1O,0.0
N=C1CC(=S)[C@@]2(CN)N[Si@@]12O,33.4 ± 0.8
N=C1CC([S-])=C(CN)[NH+]=[Si]1O,33.8 ± 2.1

isomer,energy
C/C(F)=C1/CN=C1CN,0.0
CC(F)=C=C1CNCN1,2.4 ± 0.6
C=NC(=C=C(C)F)CN,14.0 ± 0.6
CC/N=C(\C#CF)CN,28.0 ± 0.6